Calculated reactions, lowest barriers found (gas phase, electronic energies; products apart; from a machine-learned potential, ±0.7 kcal/mol)

C=CO/C(P)=C/C(N)(O)O
→ C=CO/C(P)=C/C(=O)O.N: ΔE -8.9 kcal/mol, barrier 36.3 kcal/mol  (loss of ammonia)
→ C=CO/C(P)=C/C(=N)O.O: ΔE 5.2 kcal/mol, barrier 49.5 kcal/mol  (loss of water)